Computed reactions and their energies (gas phase, no zero-point energy; products apart; closed-shell steps only; machine-learned potential, ±2 kJ/mol)

Reactant: C/C=C(\Cl)CCCO
Product: CCC1(Cl)CCCO1
Reaction energy: -67 kJ/mol

Reactant: C/C=C(\Cl)CCCO
Product: C[C@H]1OCCC[C@@H]1Cl
Reaction energy: -64 kJ/mol

Reactant: C/C=C(\Cl)CCCO
Product: C=CC/C(Cl)=C/C.O
Reaction energy: 50 kJ/mol

Reactant: C/C=C(\Cl)CCCO
Product: C/C=C(\Cl)CC.C=O
Reaction energy: 74 kJ/mol

Reactant: C/C=C(\Cl)CCCO
Product: CC[C@]1(Cl)CC[C@@H]1O
Reaction energy: 1 kJ/mol